Isomers by computed energy, kcal/mol (gas phase, electronic energies; best shapes found; machine-learned potential, ±0.7 kcal/mol)

B1CCCc2nnnnc21 < B1CCC=C2N=NNN=C12 < B1CC=CC2=C1NNN=N2 < N#CBCCC=C=NN=N < B1=C2[N-][NH+]=NN=C2CCC1
0.0, 1.5, 13.1, 18.9, 43.5

CC(C)CSSCS(C)=O < CC(C)CSS[CH-][S+](C)O < [CH2-][S+](O)CSSCC(C)C
0.0, 21.7, 28.2

CSB(N)C(=O)CN=O < CSB1NN(O)CC1=O < CSB1NN(O)C=C1O
0.0, 5.4, 7.8

CSC(C=N)C=O < CSC(=C=O)CN < CNCC(=S)C=O < CSC1(C=O)CN1 < C=[NH+]/C(=C/[O-])SC < [CH]N/C(=C\O)SC
0.0, 2.2, 7.8, 11.6, 19.6, 49.0

C[C@@H]1CO[C@](C)(C#N)[C@H]1C < C[C@@H]([C@H](C)C=O)[C@@H](C)C#N < C=C(C#N)[C@@H](C)[C@H](C)CO < C[C@H](C=O)[C@H](C)[C@]1(C)C=N1 < C=CC(C)COC(C)=C=N < C[C@@H]1CO[C@]2(C)[C]NC[C@@H]12
0.0, 0.6, 11.0, 41.5, 49.9, 54.3

C=CCC1=NC=CC1 < C#CN=C1CCCC1 < C#C/N=C(/C)CC=C < C#CNC(=C)CC=C
0.0, 17.8, 34.5, 40.0